Calculated start, saddle point and product (gas phase, electronic energies; ±0.5 kcal/mol)

CC(S)C(=O)CN → C[C@H]1S[C@]1(O)CN

Reactant (Å):
C 1.27 0.29 1.73
C 0.36 0.66 0.58
S 0.84 2.22 -0.24
C 0.33 -0.40 -0.51
O 1.28 -1.12 -0.72
C -0.94 -0.50 -1.32
N -1.98 -1.04 -0.44
H 1.30 1.10 2.46
H 2.28 0.11 1.36
H 0.92 -0.61 2.22
H -0.66 0.83 0.91
H 2.04 1.79 -0.63
H -1.24 0.50 -1.63
H -0.74 -1.10 -2.21
H -1.84 -2.04 -0.32
H -2.89 -0.93 -0.86

Transition state (Å), 36.1 kcal/mol above it:
C 1.03 0.42 1.69
C 0.29 0.95 0.47
S 1.13 2.36 -0.34
C 0.32 0.02 -0.67
O 1.43 -0.22 -1.26
C -0.87 -0.71 -1.20
N -1.78 -1.09 -0.14
H 1.07 1.21 2.43
H 2.05 0.14 1.43
H 0.52 -0.45 2.13
H -0.74 1.17 0.71
H 1.97 0.64 -1.01
H -1.35 0.02 -1.84
H -0.51 -1.52 -1.84
H -1.50 -1.96 0.29
H -2.71 -1.21 -0.49

Product (Å), at 7.2 kcal/mol:
C 1.03 0.73 1.85
C 0.15 0.96 0.65
S 0.84 1.85 -0.80
C 0.27 0.13 -0.56
O 1.22 -0.88 -0.62
C -0.97 -0.31 -1.29
N -1.52 -1.47 -0.60
H 1.07 1.62 2.47
H 2.05 0.49 1.56
H 0.63 -0.09 2.45
H -0.86 1.27 0.88
H 2.07 -0.53 -0.34
H -1.69 0.50 -1.25
H -0.70 -0.49 -2.33
H -0.87 -2.24 -0.66
H -2.37 -1.77 -1.05

Changing bonds at start, saddle and product (Å; atoms numbered as listed): S3-H12 1.34, 2.02, 2.72; S3-C4 2.68, 2.50, 1.83; O5-H12 3.01, 1.04, 0.96


CC[C@H](C)[C@@H](C)C=S → C/C=C/C.C/C=C\S

Reactant (Å):
C -0.95 -1.62 -1.44
C -0.95 -0.91 -0.09
C 0.44 -0.46 0.38
C 0.66 -0.79 1.86
C 0.74 1.04 0.08
C 0.63 1.37 -1.40
C -0.09 1.93 0.96
S -1.28 2.92 0.50
H -0.58 -0.97 -2.23
H -1.95 -1.94 -1.72
H -0.31 -2.50 -1.40
H -1.37 -1.58 0.66
H -1.63 -0.05 -0.12
H 1.18 -1.02 -0.19
H 1.61 -0.41 2.22
H 0.65 -1.87 2.00
H -0.14 -0.38 2.48
H 1.77 1.20 0.40
H -0.40 1.27 -1.75
H 0.94 2.40 -1.58
H 1.26 0.70 -1.98
H 0.14 1.86 2.02

Transition state (Å), 44.2 kcal/mol above it:
C -1.32 -1.35 -1.42
C -1.00 -0.97 0.01
C 0.33 -0.87 0.43
C 0.68 -1.04 1.88
C 1.01 1.41 0.06
C 1.01 1.42 -1.43
C -0.02 1.85 0.85
S -1.63 1.91 0.33
H -0.67 -0.83 -2.12
H -2.35 -1.10 -1.67
H -1.19 -2.43 -1.58
H -1.67 -1.38 0.76
H -1.44 0.25 0.11
H 1.12 -0.97 -0.29
H 1.63 -0.57 2.13
H 0.76 -2.10 2.11
H -0.10 -0.62 2.51
H 1.98 1.31 0.54
H -0.01 1.48 -1.82
H 1.56 2.30 -1.79
H 1.50 0.54 -1.85
H 0.17 1.96 1.92

Product (Å), at 17.1 kcal/mol:
C -1.20 -1.74 -1.91
C -1.10 -1.67 -0.42
C 0.04 -1.59 0.26
C 0.14 -1.51 1.75
C 1.34 2.33 0.30
C 1.11 1.74 -1.06
C 0.43 2.46 1.27
S -1.26 1.94 1.24
H -0.21 -1.68 -2.37
H -1.81 -0.93 -2.31
H -1.66 -2.68 -2.23
H -2.04 -1.69 0.13
H -1.11 0.92 0.38
H 0.97 -1.58 -0.29
H 0.62 -0.58 2.06
H 0.74 -2.34 2.15
H -0.84 -1.55 2.21
H 2.34 2.68 0.52
H 0.06 1.77 -1.33
H 1.68 2.29 -1.81
H 1.44 0.70 -1.10
H 0.69 2.94 2.20

Changing bonds at start, saddle and product (Å; atoms numbered as listed): C2-H13 1.09, 1.30, 2.72; C3-C5 1.55, 2.41, 4.13; S8-H13 3.05, 1.69, 1.34